Loss of nitrogen, calculated barrier and reaction energy (gas phase, electronic energies; products apart; from a machine-learned potential)

(barrier, reaction energy; kJ/mol)
CC1=CNCCC1(F)N=N | CC1=C(F)CCNC1.N#N | 79 ± 3 | -191 ± 3
C[C@@]1(N=N)N=NCC[C@H]1CP | CC1=[NH+][N-]CCC1CP.N#N | 98 ± 3 | -176 ± 3
N=N[SiH2]C=O | N#N.OC=[SiH2] | 53 ± 2 | -89 ± 1
N=NCC1(Br)CCC1 | C=C(Br)CCC.N#N | 216 ± 2 | -237 ± 2
C[C@@]1(N=N)N=NCC[C@H]1CP | CC1=NNCCC1CP.N#N | 51 ± 3 | -258 ± 3
C=COC(CC)(N=S)PN=N | C=COC(P)(CC)N=S.N#N | 126 ± 9 | -202 ± 9